Calculated relative energies of isomers, kcal/mol (gas phase, no zero-point energy; best shapes found; from a machine-learned potential, ±0.5 kcal/mol)

isomer,energy
CCC(C)(O)C=N,0.0
CCC(C=N)OC,16.2
CC/C(=C/N)OC,16.3